Computed reactions and their energies (electronic energies, gas phase; from a machine-learned potential, ±0.03 eV)

C=C(C)N1CC(O)=C1Cl

| product | reaction energy (eV) |
|---|---|
| C=C(C)/N=C(\Cl)C(=C)O | -1.22 |
| C=C(C)/N=C(/Cl)C(=C)O | -0.80 |
| C=C(C)N1C[C@H]2O[C@]21Cl | 0.48 |
| C=C(C)N([C]Cl)CC=O | 0.55 |
| CC1(C)N2C=C(O)C21Cl | 0.52 |